Computed reactions and their energies (electronic energies, gas phase; reactants and products apart; closed-shell steps only)

# CN(N)/C(SS)=C(\N)O

| product | reaction energy (kcal/mol) |
|---|---|
| CN(N)C(=S)C(N)=O.S | -9 ± 1 |
| C/N=C(\SS)C(N)(N)O | -23 ± 1 |

# O=C(Cc1ccncc1)Cc1ccco1

| product | reaction energy (kcal/mol) |
|---|---|
| C=C1C=CN=CC1.O=C=Cc1ccco1 | 58 ± 1 |

# CC#CCC(=O)CCC(=O)O

| product | reaction energy (kcal/mol) |
|---|---|
| CC#CCC1(O)CC=C(O)O1 | 24 ± 1 |
| CC1=C=CC(=O)CCC1(O)O | 21 ± 1 |
| Cc1ccc(CCC(=O)O)o1 | -28 ± 1 |
| C=C=CC.O=C=CCC(=O)O | 34 ± 1 |
| CC#CCC(=O)CC.O=C=O | -3 ± 1 |
| CC#CCC(=O)CC=C(O)O | 24 ± 1 |

# CCC1(O)CCC1(C)C

| product | reaction energy (kcal/mol) |
|---|---|
| C/C=C(\O)CCC(C)C | -5 ± 1 |
| CCC1=CCC1(C)C.O | 17 ± 1 |
| CC.CC1(C)CCC1=O | 9 ± 1 |

# CSCC(C)=O

| product | reaction energy (kcal/mol) |
|---|---|
| C=C(C)O.C=S | 37 ± 1 |
| CS/C=C(\C)O | 10 ± 1 |
| CS/C=C(/C)O | 6 ± 1 |
| C=C(O)CSC | 10 ± 1 |
| CSC1(C)CO1 | 26 ± 1 |
| COC1(C)CS1 | 20 ± 1 |
| CC1(O)CSC1 | 9 ± 1 |
| C.CSC=C=O | 26 ± 1 |
| CCC(=O)SC | -8 ± 1 |
| C=C=O.CSC | 29 ± 1 |

# CC(=O)/C(C)=C(/C=O)OC#N

| product | reaction energy (kcal/mol) |
|---|---|
| C/C(OC#N)=C(\C)C(=O)C=O | 1 ± 1 |
| CC(=O)C(C)=C=C=O.N=C=O | -4 ± 1 |
| C=C(C(C)=O)C1(C=O)OC1=N | 8 ± 1 |
| C=C(O)/C(C)=C(/C=O)OC#N | 10 ± 1 |
| C[C@@]1([C@@H](C=O)OC#N)CC1=O | 24 ± 1 |

# C#CCCC(=O)COC

| product | reaction energy (kcal/mol) |
|---|---|
| C#CC/C=C(\O)COC | 9 ± 1 |
| C=C1CC1C(=O)COC | 3 ± 1 |
| COCC1(O)C=C=CC1 | 40 ± 2 |
| COCC1(O)C#CCC1 | 55 ± 1 |
| COCC1=CCC=CO1 | -18 ± 1 |

# CC(=O)NCC(=O)Cc1ccncc1

| product | reaction energy (kcal/mol) |
|---|---|
| CC(=O)NC/C(O)=C/c1ccncc1 | 3 ± 1 |
| C.O=C=NCC(=O)Cc1ccncc1 | 18 ± 1 |

# NC(S)CCF.S=CCC1=CC1

| product | reaction energy (kcal/mol) |
|---|---|
| NC(CCF)S[SH+][CH-]CC1=CC1 | 22 ± 1 |

# CP(C)CC(=O)Cc1ccc(C#N)cc1

| product | reaction energy (kcal/mol) |
|---|---|
| CP(C)C=C=O.Cc1ccc(C#N)cc1 | 23 ± 1 |

# [SiH3]C#CC/C(S)=C1/CCCS1

| product | reaction energy (kcal/mol) |
|---|---|
| [SiH3]/C=C1\C/C(=C2/CCCS2)S1 | -10 ± 1 |
| C=C=C[SiH3].S=C=C1CCCS1 | 36 ± 1 |
| [SiH3]C1=CS/C(=C2\CCCS2)C1 | -28 ± 1 |
| [SiH3]C#C[C@@H]1[C@H](S)[C@]12CCCS2 | 12 ± 1 |
| C=CCC(=S)C(S)CC#C[SiH3] | 21 ± 1 |

# C=CC1=C(N)C=CCC1C

| product | reaction energy (kcal/mol) |
|---|---|
| C/C=C1\C(=N)C=CCC1C | -2 ± 1 |
| C=C[C@@H]1C(N)=CC=C[C@@H]1C | 4 ± 1 |
| C=CC1=C(C)CCC=C1N | 3 ± 1 |
| C=CC1=CCC(C)C=C1N | 3 ± 1 |
| C[C@@H]1C[C@H]2C=C(N)C1=CC2 | 46 ± 1 |
| CC1CC=CC(=N)C12CC2 | 4 ± 1 |